Retro-[2+1] cycloaddition, calculated (electronic energies, gas phase; ±2 kJ/mol)

(barrier; kJ/mol)
C/C=C/C1(C)SC1=O | C/C=C/C(C)=S.[C-]#[O+] | 129
C=C[C@H]1CN2C(=O)[C@H]12 | C=CC1C=NC1.[C-]#[O+] | 130
C[SiH2]C#CC1SC1=O | C[SiH2]C#CC=S.[C-]#[O+] | 136
N=C1NC1(Cl)C#CF | N=C(Cl)C#CF.[C-]#[NH+] | 159
S=C=N/N=C1/CS1 | C=S.[C-]#[N+]N=C=S | 220